Addition: 4 computed examples (gas phase, electronic energies; relative to separate molecules; from a machine-learned potential, ±2 kJ/mol)

(barrier, reaction energy; kJ/mol)
- C#COC(=C)C.COCC=O → C#COC(=C)CC(O)COC: 110, -70
- C#CCSC.N=C=CNN → C=C(CSC)NC#CNN: 153, -114
- C#CC1CC1=C.FC(F)=S → C#CC1=C(CSC(F)F)C1: 168, -29
- C#COC(=C)C.COCC=O → C#COC(=C)COCCOC: 207, -1